Loss of isocyanic acid: 7 computed examples (gas phase, no zero-point energy; products apart; closed-shell steps only; ±0.6 kcal/mol)

reaction energy in kcal/mol
CC1=NOC1=N | C=C=N.N=C=O | -29
C/C(OC#N)=C(\C)C(N)[SiH3] | C=C=C(C)C(N)[SiH3].N=C=O | +4
C/C(=C/N)C(C)C(N)=O | CC/C(C)=C\N.N=C=O | +19
C/C=C(/CCSC)N=C=O | CC=C=CCSC.N=C=O | +33
NC(=O)/C=C/CCl | C=CCCl.N=C=O | +18
CC(C)CCC(=N)O | CCC(C)C.N=C=O | +5
C/C(=C/N)C(C)C(N)=O | C/C=C(\C)CN.N=C=O | +23